Calculated reaction energies (electronic energies, gas phase; reactants and products apart; from a machine-learned potential, ±3 kJ/mol)

**C=C(F)C1CC1.NCCOOBr**

| product | reaction energy (kJ/mol) |
|---|---|
| NCCOOCC(F)(Br)C1CC1 | -188 |
| CC(F)(NCCOOBr)C1CC1 | -110 |

**C/C(Br)=C1\OC1C(C)C**

| product | reaction energy (kJ/mol) |
|---|---|
| CC(C)=C/C(O)=C(/C)Br | -94 |
| C/C(Br)=C\C(=O)C(C)C | -136 |
| CC(C)C(O)C1=C(Br)C1 | 72 |

**C#CN(S)N=C.CCSCC=N**

| product | reaction energy (kJ/mol) |
|---|---|
| C=N[N+]([S-])=C=CC(N)CSCC | -92 |

**NC1NC=C(CCCl)S1**

| product | reaction energy (kJ/mol) |
|---|---|
| N/C=[NH+]\C=C(/[S-])CCCl | 41 |
| ClCCc1cncs1.N | -22 |